Calculated reactions, lowest barriers found (gas phase, no zero-point energy; reactants and products apart; closed-shell steps only)

CO/N=C/C1(C)CC=N1

| product | barrier (kJ/mol) | reaction energy (kJ/mol) | kind |
|---|---|---|---|
| C#N.C=C(C)/C=N/OC | 154 ± 9 | -11 ± 3 | retro-[2+2] cycloaddition |
| [C-]#[N+]C(C)(C)/C=N/OC | 326 ± 3 | -26 ± 3 |  |

CC1(F)CCN1.OC12CCN1C2

| product | barrier (kJ/mol) | reaction energy (kJ/mol) | kind |
|---|---|---|---|
| CC1(F)CCN1.O=C1CCNC1 | 53 ± 4 | -165 ± 4 |  |

C=C(C)C1CB1C

| product | barrier (kJ/mol) | reaction energy (kJ/mol) | kind |
|---|---|---|---|
| CB1CC=C(C)C1 | 102 ± 2 | -148 ± 2 | [1,3] shift of a group |
| C=C(C)/C=C/BC | 154 ± 2 | -61 ± 2 |  |
| C=BCC=C(C)C | 192 ± 2 | 23 ± 2 |  |
| C/B=C/C=C(C)C | 203 ± 2 | 1 ± 2 |  |
| CB1C=C(C)CC1 | 231 ± 2 | -174 ± 2 |  |

C/C=C(\S)CCOC

| product | barrier (kJ/mol) | reaction energy (kJ/mol) | kind |
|---|---|---|---|
| CCC(=S)CCOC | 215 ± 2 | -11 ± 2 |  |
| C=CC(=S)CCOC.[H][H] | 235 ± 2 | 138 ± 2 | loss of hydrogen |
| CC=C=CCOC.S | 345 ± 2 | 146 ± 2 | loss of hydrogen sulfide |

CC12CC(C#N)=C1S2

| product | barrier (kJ/mol) | reaction energy (kJ/mol) | kind |
|---|---|---|---|
| C[C@@]12C[C@]1(C#N)C2=S | 13 ± 2 | -147 ± 2 | [1,3] shift of a group |
| C=C(C#N)C1=C(C)S1 | 108 ± 2 | -139 ± 3 | ring opening |

C=C(C)N(CC)C(=O)CC

| product | barrier (kJ/mol) | reaction energy (kJ/mol) | kind |
|---|---|---|---|
| C/C=C(/[O-])[N+](CC)=C(C)C | 237 ± 3 | 143 ± 3 | [1,5] hydrogen shift |
| C=C.CCC(=O)N=C(C)C | 247 ± 3 | 88 ± 3 | loss of ethylene |
| C=C.C=C(C)/N=C(\O)CC | 293 ± 3 | 125 ± 3 | loss of ethylene |
| C=C(C)N(CC)/C(O)=C/C | 297 ± 3 | 97 ± 3 | [1,3] hydrogen shift |
| C=C1COC(CC)N1CC | 385 ± 3 | 69 ± 3 |  |

O/N=C1\OCC1O

| product | barrier (kJ/mol) | reaction energy (kJ/mol) | kind |
|---|---|---|---|
| [O-]C1CO/C1=[NH+]\O | 210 ± 2 | 182 ± 2 | [1,4] hydrogen shift |
| O=C1CC(O)N1O | 214 ± 2 | -83 ± 2 |  |
| [O-][N+]#CC(O)CO | 221 ± 2 | 14 ± 2 |  |

CCC(C)N=N.CCO[SiH2]O

| product | barrier (kJ/mol) | reaction energy (kJ/mol) | kind |
|---|---|---|---|
| CCO[SiH2]/N=N\C(C)CC.O | 171 ± 3 | 112 ± 3 |  |